Computed reactions, easiest found (electronic energies, gas phase; reactants and products apart; from a machine-learned potential)

**C[C@@H]1S[C@@]1(N)O**
* CC(S)C(N)=O, activation energy 21 ± 2 kJ/mol   ΔE = -98 ± 2 kJ/mol
* CC(S)C(=N)O, activation energy 71 ± 2 kJ/mol   ΔE = -47 ± 2 kJ/mol
* C/C(S)=C(\N)O, activation energy 182 ± 2 kJ/mol   ΔE = -20 ± 2 kJ/mol

* * *

**C#CO[C@@H](C)[C@H](C)N**
* C=C=O.C=CC(C)N, activation energy 136 ± 2 kJ/mol   ΔE = -53 ± 2 kJ/mol  (loss of ketene)
* C/C=C(\C)N.C=C=O, activation energy 150 ± 2 kJ/mol   ΔE = -78 ± 2 kJ/mol  (loss of ketene)
* C[C@H](N)[C@H](C)C=C=O, activation energy 242 ± 2 kJ/mol   ΔE = -154 ± 2 kJ/mol  ([1,3] shift of a group)

* * *

**CC1(C)OBS1.OC/N=N/C=S**
* CC1(C)OB(S/C=N\NCO)S1, activation energy 66 ± 4 kJ/mol   ΔE = -216 ± 4 kJ/mol  (addition)

* * *

**C=C1SC1SC**
* CSC1CC1=S, activation energy 128 ± 2 kJ/mol   ΔE = 40 ± 2 kJ/mol  ([1,3] shift of a group)
* C=C(C=S)SC, activation energy 230 ± 2 kJ/mol   ΔE = -43 ± 2 kJ/mol
* C=C=C(S)SC, activation energy 275 ± 9 kJ/mol   ΔE = 28 ± 2 kJ/mol
* CCC(=S)C=S, activation energy 289 ± 9 kJ/mol   ΔE = -51 ± 2 kJ/mol
* CC1SCC1=S, activation energy 296 ± 9 kJ/mol   ΔE = -59 ± 2 kJ/mol
* C#CC(S)SC, activation energy 311 ± 2 kJ/mol   ΔE = 52 ± 2 kJ/mol